Computed reactant, transition state and product (gas phase, electronic energies; machine-learned potential, ±0.8 kcal/mol)

CC(=O)CC#CCB(O)O → Cc1ccc(CB(O)O)o1

Start (Å)
C 0.02 0.16 0.01
C 0.81 -0.74 0.14
C 1.77 -1.81 0.42
C -0.94 1.23 -0.23
C -1.67 1.12 -1.56
C -2.55 2.30 -1.89
O -1.55 0.17 -2.30
B 2.14 -1.91 1.97
O 3.04 -2.82 2.43
O 1.56 -1.10 2.89
H 1.36 -2.76 0.08
H 2.68 -1.64 -0.16
H -0.45 2.20 -0.19
H -1.70 1.24 0.55
H -3.16 2.58 -1.04
H -1.92 3.16 -2.15
H -3.19 2.06 -2.74
H 3.41 -3.37 1.75
H 0.95 -0.49 2.47

Saddle point (Å), 52.8 kcal/mol above the start
C 0.32 0.76 1.06
C 0.36 -0.18 0.07
C 1.10 -1.47 -0.02
C -0.68 1.75 0.45
C -1.00 1.31 -0.84
C -1.83 1.89 -1.92
O -0.40 0.16 -1.06
B 1.58 -2.03 1.40
O 2.06 -3.31 1.50
O 1.54 -1.30 2.53
H 0.49 -2.21 -0.54
H 1.99 -1.33 -0.65
H -0.91 2.72 0.85
H -1.12 0.92 1.18
H -2.53 2.60 -1.51
H -1.20 2.40 -2.65
H -2.38 1.10 -2.44
H 2.05 -3.78 0.67
H 1.17 -0.41 2.35

Product (Å), -29.8 kcal/mol from the start
C -0.65 0.39 1.06
C -0.07 -0.36 0.08
C 0.61 -1.68 0.06
C -1.16 1.57 0.42
C -0.85 1.46 -0.89
C -1.08 2.33 -2.07
O -0.18 0.29 -1.12
B 1.53 -1.99 1.32
O 1.98 -3.25 1.58
O 1.96 -1.03 2.17
H -0.13 -2.48 -0.07
H 1.24 -1.73 -0.83
H -1.69 2.38 0.88
H -0.73 0.11 2.09
H -1.67 3.19 -1.78
H -0.13 2.68 -2.49
H -1.62 1.79 -2.85
H 1.65 -3.90 0.96
H 1.61 -0.17 1.93

Changing bonds at start, saddle and product (Å; atoms numbered as listed): C4–H14 1.09, 1.18, 2.26; C1–H14 2.11, 1.45, 1.08; C2–O7 3.52, 1.40, 1.37


C[BH2-]/[O+]=C(/Cl)Cc1ccncc1 → CBOC(Cl)Cc1ccncc1 ([1,3] hydrogen shift)

Start (Å)
C 1.21 0.13 -0.25
C 0.35 1.09 -1.02
O -0.35 1.96 -0.56
Cl 0.37 0.88 -2.74
C 0.66 -1.27 -0.35
C -0.54 -1.61 0.26
C -1.01 -2.91 0.13
N -0.37 -3.87 -0.54
C 0.78 -3.53 -1.13
C 1.33 -2.26 -1.07
H 1.23 0.48 0.78
H 2.21 0.17 -0.68
H -1.10 -0.88 0.83
H -1.94 -3.20 0.60
H 1.29 -4.32 -1.67
H 2.27 -2.04 -1.56
C -1.39 3.62 1.20
B -0.48 2.33 1.18
H -2.37 3.47 0.75
H -1.56 3.90 2.25
H -0.92 4.48 0.72
H -0.97 1.30 1.56
H 0.68 2.46 1.45

Saddle point (Å), 13.0 kcal/mol above the start
C 0.97 -0.07 0.21
C 0.11 1.04 -0.34
O -1.00 1.32 0.12
Cl 0.53 1.55 -1.96
C 0.40 -1.42 -0.20
C -0.92 -1.75 0.06
C -1.37 -3.02 -0.30
N -0.60 -3.95 -0.87
C 0.66 -3.62 -1.11
C 1.21 -2.37 -0.80
H 0.94 0.03 1.30
H 1.99 0.04 -0.14
H -1.60 -1.05 0.52
H -2.40 -3.30 -0.11
H 1.28 -4.38 -1.57
H 2.25 -2.17 -1.03
C -0.82 3.88 0.70
B -0.14 2.51 1.07
H -1.88 3.88 0.96
H -0.34 4.69 1.26
H -0.74 4.13 -0.36
H -0.18 2.02 2.16
H 0.99 2.37 0.58

Product (Å), -41.3 kcal/mol from the start
C 1.43 -0.41 0.60
C 1.31 1.04 0.17
O -0.01 1.49 0.32
Cl 1.80 1.25 -1.54
C 0.53 -1.36 -0.15
C -0.81 -1.49 0.18
C -1.59 -2.39 -0.54
N -1.13 -3.14 -1.54
C 0.16 -3.00 -1.85
C 1.02 -2.13 -1.19
H 1.20 -0.44 1.66
H 2.47 -0.70 0.47
H -1.25 -0.91 0.98
H -2.64 -2.51 -0.29
H 0.52 -3.61 -2.67
H 2.06 -2.07 -1.50
C -1.75 3.17 1.00
B -0.27 2.71 0.85
H -2.06 3.00 2.04
H -1.86 4.24 0.82
H -2.43 2.61 0.36
H 0.67 3.37 1.22
H 1.99 1.67 0.74

Bond lengths, start to saddle to product (Å; atoms in order): B18–H23 1.20, 1.24, 2.49; C2–H23 2.84, 1.85, 1.09